Loss of formaldehyde, calculated (gas phase, electronic energies; products apart, ions in contact; closed-shell steps only)

(barrier, reaction energy; kJ/mol)
C=CC(C)(Cl)CO → C/C=C(\C)Cl.C=O: 197 ± 2, 81 ± 2
CC(C)(C#CO)CO → C=O.CC(C)C#CO: 391 ± 1, 90 ± 1
C[C@@H]1CO[C@H](CO)NN1 → C=O.CC1COCNN1: 428 ± 3, 96 ± 3
S=C1COCS1 → C=O.S=C1CS1: 207 ± 2, 147 ± 2
C=C(CO)C(C)(F)F → C=CC(C)(F)F.C=O: 386 ± 2, 83 ± 2
CC/N=C(\OC)C(C)Cl → C=O.CC/N=C/C(C)Cl: 351 ± 3, 73 ± 3
C=C(Br)N(N)CO → C=C(Br)NN.C=O: 203 ± 2, 75 ± 2
CC(C)(C#CO)CO → C=O.CC(C)=C=CO: 184 ± 1, 49 ± 1
CC/C(=C\O)C(C)OC → C/C=C(\CC)CO.C=O: 205 ± 2, 60 ± 2
COC[N+]#C/C=C/C1CO1 → C=O.C[N+]#C/C=C/C1CO1: 254 ± 3, -5 ± 3
OCCC(S)=C1CC1 → C=C(S)C1CC1.C=O: 159 ± 2, 47 ± 2
CON1C(C)=C1C → C=O.CC1=NC1C: 69 ± 2, -152 ± 2